Isomers by computed energy, kJ/mol (electronic energies, gas phase; best shapes found; machine-learned potential, ±3 kJ/mol)

CP(C)CCCC(F)F  0
CCP(C)CCC(F)F  4
CP(C)CCC(F)CF  34